[R]N1C(=O)CC(=O)NC1=O: computed barriers for 24 substituents R (gas phase, electronic energies; closed-shell steps only; lowest routes found; machine-learned potential, ±0.8 kcal/mol)

R = formyl: O=CN1C(=O)CC(=O)NC1=O → O=C=NC(=O)CC(=O)NC=O

| R | barrier (kcal/mol) | reaction energy (kcal/mol) |
|---|---|---|
| phenoxy | 86.2 | +18.8 |
| isopropenyl | 85.1 | +19.9 |
| carbamoyl | 79.2 | +14.2 |
| trifluoromethyl | 75.8 | +10.4 |
| acetoxy | 85.5 | +20.0 |
| silyl | 87.9 | +21.4 |
| chloromethyl | 89.1 | +20.6 |
| aminomethyl | 88.8 | +26.0 |
| methoxy | 84.5 | +20.4 |
| vinyl | 84.9 | +16.4 |
| methoxymethyl | 89.6 | +22.9 |
| 4-chlorophenyl | 85.0 | +16.8 |
| amino | 84.9 | +20.2 |
| dihydroxyboryl | 91.8 | +18.4 |
| allyl | 87.1 | +23.2 |
| 4-methoxyphenyl | 84.3 | +18.4 |
| trimethylsilyl | 83.9 | +19.1 |
| formyl | 81.0 | +15.9 |
| hydroxy | 82.1 | +18.7 |
| fluoro | 79.2 | +16.1 |
| 2-thienyl | 85.4 | +16.1 |
| 2-hydroxyethyl | 87.6 | +25.8 |
| 4-fluorophenyl | 84.9 | +17.4 |
| mercapto | 85.2 | +19.1 |